Easiest reactions found, calculated (gas phase, no zero-point energy; reactants and products apart; closed-shell steps only; machine-learned potential)

reactant: C=CCCC(=O)O.O
product: C=CCCC(O)(O)O
barrier: 42.0 ± 0.3 kcal/mol
reaction energy: 1.9 ± 0.3 kcal/mol

reactant: C=CCCC(=O)O.O
product: CC(O)CCC(=O)O
barrier: 56.5 ± 0.3 kcal/mol
reaction energy: -15.7 ± 0.3 kcal/mol

reactant: C=CCCC(=O)O.O
product: C=CCCO.O[C]O
barrier: 108.8 ± 0.3 kcal/mol
reaction energy: 60.0 ± 0.3 kcal/mol

---

reactant: NCCC(=O)O.O
product: NCCC(O)(O)O
barrier: 43.8 ± 0.5 kcal/mol
reaction energy: 4.6 ± 0.5 kcal/mol

reactant: NCCC(=O)O.O
product: CCN.O=C(O)O
barrier: 86.4 ± 0.5 kcal/mol
reaction energy: -0.3 ± 0.5 kcal/mol

reactant: NCCC(=O)O.O
product: NCCO.O[C]O
barrier: 111.2 ± 0.5 kcal/mol
reaction energy: 60.0 ± 0.5 kcal/mol

---

reactant: N#Cc1ccc(CC(=O)O)cc1.O
product: N=C(O)c1ccc(CC(=O)O)cc1
barrier: 55.3 ± 0.9 kcal/mol
reaction energy: -9.6 ± 0.9 kcal/mol

reactant: N#Cc1ccc(CC(=O)O)cc1.O
product: N#CC1=CCC(O)(CC(=O)O)C=C1
barrier: 68.6 ± 0.9 kcal/mol
reaction energy: 19.4 ± 0.9 kcal/mol

reactant: N#Cc1ccc(CC(=O)O)cc1.O
product: N#CC1=C[C@H](O)[C@@H](CC(=O)O)C=C1
barrier: 74.0 ± 0.9 kcal/mol
reaction energy: 21.9 ± 0.9 kcal/mol